Calculated reactions, lowest barriers found (gas phase, no zero-point energy; products apart; closed-shell steps only; machine-learned potential, ±0.6 kcal/mol)

**NNCCSNC=O**
* NNCCS/N=C/O, energy change 12.4 kcal/mol, barrier 47.8 kcal/mol  ([1,3] hydrogen shift)
* NSCCNNC=O, energy change -1.3 kcal/mol, barrier 56.3 kcal/mol
* NSCCN(N)C=O, energy change -3.7 kcal/mol, barrier 57.0 kcal/mol
* N.N=CCSNC=O, energy change -9.9 kcal/mol, barrier 65.0 kcal/mol  (loss of ammonia)
* NC=O.NNCC=S, energy change 14.4 kcal/mol, barrier 76.3 kcal/mol

---

**C=CC(C)(C#CCl)CO**
* C/C=C(\C)C#CCl.C=O, energy change 14.8 kcal/mol, barrier 42.5 kcal/mol  (loss of formaldehyde)
* C/C=C(/C)C#CCl.C=O, energy change 13.1 kcal/mol, barrier 42.9 kcal/mol  (loss of formaldehyde)
* C=CC(C)=C=CCl.C=O, energy change 9.2 kcal/mol, barrier 42.9 kcal/mol  (loss of formaldehyde)
* C#C.CC(=C=CCl)CO, energy change 32.0 kcal/mol, barrier 66.8 kcal/mol  (loss of acetylene)
* C[C@@H]1OC[C@@]1(C)C#CCl, energy change 4.7 kcal/mol, barrier 70.4 kcal/mol
* C=CC1(C)CO/C1=C/Cl, energy change -13.6 kcal/mol, barrier 72.2 kcal/mol
* CC1(C#CCl)CCOC1, energy change -9.3 kcal/mol, barrier 74.7 kcal/mol
* C=CC1(C)COC=C1Cl, energy change -29.5 kcal/mol, barrier 79.4 kcal/mol
* C=CC(C)C#CCl.C=O, energy change 20.2 kcal/mol, barrier 93.5 kcal/mol  (loss of formaldehyde)